Isomers by computed energy, kcal/mol (gas phase, no zero-point energy; best shapes found; machine-learned potential, ±0.6 kcal/mol)

C=C1C=CC(=S)C1=O < O=C=C1CC1C=C=S < O=C1C(=S)[C@@H]2[C@H]3C[C@]132 < S=C1C=CCC#CO1 < OC#CCC=C=C=S
0.0, 47.5, 57.6, 69.5, 71.2